Computed reactant, transition state and product (gas phase, electronic energies; from a machine-learned potential, ±0.03 eV)

C=C(C#N)/C=C(/N)CO → C/C(C#N)=C\C(N)=C/O ([1,5] hydrogen shift)

17
reactant, positions in Å
C 1.744 0.524 1.082
C 1.419 -0.615 0.448
C 2.168 -1.810 0.751
N 2.753 -2.785 0.967
C 0.384 -0.776 -0.576
C -0.798 -0.134 -0.608
N -1.646 -0.192 -1.716
C -1.298 0.795 0.458
O -0.978 2.152 0.180
H 2.518 0.529 1.835
H 1.245 1.452 0.839
H 0.610 -1.481 -1.369
H -2.625 -0.252 -1.486
H -1.385 -0.869 -2.415
H -0.842 0.559 1.414
H -2.383 0.675 0.556
H -1.232 2.329 -0.729

17
transition state, 1.54 eV above the reactant
C 1.117 0.412 1.291
C 1.314 -0.438 0.174
C 2.347 -1.430 0.233
N 3.192 -2.223 0.279
C 0.393 -0.549 -0.879
C -0.907 -0.067 -0.721
N -1.955 -0.693 -1.374
C -1.175 0.928 0.265
O -0.636 2.207 0.117
H 1.638 0.127 2.199
H 1.070 1.486 1.137
H 0.585 -1.271 -1.661
H -2.872 -0.324 -1.203
H -1.922 -1.695 -1.447
H -0.283 0.431 1.232
H -2.193 1.000 0.640
H -0.062 2.198 -0.654

17
product, -0.11 eV relative to the reactant
C 1.084 0.176 1.482
C 1.225 -0.418 0.111
C 2.528 -0.921 -0.227
N 3.593 -1.313 -0.461
C 0.237 -0.558 -0.799
C -1.138 -0.084 -0.640
N -2.127 -1.006 -1.071
C -1.446 1.178 -0.295
O -0.564 2.197 -0.105
H 1.591 -0.455 2.211
H 1.540 1.165 1.538
H 0.448 -1.095 -1.716
H -3.049 -0.597 -1.091
H -2.146 -1.840 -0.503
H 0.034 0.272 1.746
H -2.471 1.507 -0.203
H 0.315 1.894 -0.353

Bond lengths, start to saddle to product (Å; atoms in order): C8–H15 1.09, 1.41, 2.68; C1–H15 2.61, 1.40, 1.09


CP(C)C1C=CC=C1 → CP(C)C1=CC=CC1 ([1,5] hydrogen shift)

19
reactant, positions in Å
C -1.581 0.456 0.670
C -2.248 -0.490 1.365
C -1.746 -1.804 0.982
C -0.778 -1.654 0.054
C -0.554 -0.197 -0.197
P 1.152 0.272 0.396
C 1.190 2.013 -0.192
C 2.132 -0.487 -0.962
H -1.727 1.523 0.733
H -3.026 -0.314 2.092
H -2.096 -2.740 1.389
H -0.215 -2.442 -0.420
H -0.635 0.081 -1.253
H 0.557 2.634 0.439
H 2.211 2.388 -0.110
H 0.865 2.105 -1.230
H 3.168 -0.156 -0.884
H 1.748 -0.211 -1.946
H 2.120 -1.571 -0.866

19
transition state, 1.26 eV above the reactant
C -1.410 0.432 0.793
C -2.435 -0.504 1.005
C -1.911 -1.781 0.787
C -0.565 -1.688 0.437
C -0.182 -0.327 0.426
P 1.509 0.332 0.433
C 1.201 2.010 -0.251
C 2.166 -0.484 -1.075
H -1.429 1.493 0.976
H -3.459 -0.260 1.234
H -2.479 -2.699 0.821
H 0.085 -2.510 0.183
H -0.967 0.271 -0.432
H 0.695 2.631 0.486
H 2.164 2.472 -0.465
H 0.611 1.983 -1.169
H 3.168 -0.107 -1.274
H 1.531 -0.307 -1.944
H 2.241 -1.556 -0.904

19
product, -0.03 eV relative to the reactant
C -1.369 0.600 1.004
C -2.486 -0.400 0.981
C -2.020 -1.572 0.513
C -0.597 -1.434 0.198
C -0.189 -0.172 0.467
P 1.472 0.530 0.396
C 1.207 1.810 -0.903
C 2.328 -0.745 -0.604
H -1.171 0.975 2.013
H -3.497 -0.184 1.284
H -2.593 -2.477 0.381
H 0.021 -2.231 -0.187
H -1.597 1.474 0.384
H 0.538 2.578 -0.519
H 2.158 2.284 -1.139
H 0.777 1.383 -1.809
H 3.328 -0.387 -0.848
H 1.791 -0.966 -1.527
H 2.435 -1.658 -0.019

Changing bonds at start, saddle and product (Å; atoms numbered as listed): C5–H13 1.09, 1.31, 2.17; C1–H13 2.18, 1.31, 1.09


C/N=N/N(C)PC → CN=[N-].C[N+]#[PH]C (dissociation)

17
reactant, positions in Å
C -1.887 -0.411 -2.544
N -0.768 -0.600 -1.629
N -1.052 -0.197 -0.481
N -0.054 -0.363 0.421
C 1.208 -0.930 -0.016
P -0.361 0.366 1.942
C 0.957 1.645 2.038
H -2.173 -1.382 -2.945
H -1.553 0.208 -3.376
H -2.739 0.055 -2.050
H 1.860 -1.011 0.849
H 1.676 -0.307 -0.779
H 1.043 -1.915 -0.451
H 0.322 -0.601 2.715
H 0.673 2.496 1.423
H 1.024 1.982 3.074
H 1.934 1.283 1.724

17
transition state, 2.02 eV above the reactant
C -2.574 0.070 -2.542
N -1.413 -0.535 -1.810
N -0.876 0.042 -0.943
N 0.583 -1.256 0.826
C 1.703 -0.948 -0.026
P -0.059 -0.158 1.887
C 1.079 1.276 2.055
H -3.322 -0.706 -2.662
H -2.204 0.374 -3.517
H -2.960 0.920 -1.988
H 2.617 -1.260 0.493
H 1.810 0.109 -0.280
H 1.638 -1.528 -0.946
H 0.222 -0.840 3.094
H 0.977 1.912 1.177
H 0.765 1.856 2.924
H 2.123 0.991 2.173

17
product, 1.85 eV relative to the reactant
C -2.165 1.166 -2.560
N -0.837 0.772 -1.982
N -0.347 1.354 -1.093
N 0.702 -1.961 1.117
C 1.457 -1.647 -0.078
P -0.130 -0.805 1.892
C 0.856 0.724 2.142
H -2.819 0.306 -2.468
H -1.999 1.385 -3.610
H -2.562 2.028 -2.032
H 2.490 -1.966 0.084
H 1.463 -0.593 -0.365
H 1.077 -2.232 -0.917
H -0.185 -1.323 3.198
H 0.922 1.272 1.206
H 0.332 1.345 2.868
H 1.854 0.495 2.513

Changing bonds at start, saddle and product (Å; atoms numbered as listed): N3–N4 1.36, 2.63, 4.12